[R]C1CC1C=C ([1,3] shift of a group): computed barriers for 5 substituents R (gas phase, no zero-point energy; lowest routes found; machine-learned potential)

R = difluoromethyl: C=C[C@H]1C[C@@H]1C(F)F → FC(F)C1CC=CC1

R,barrier / kcal/mol,reaction energy / kcal/mol
acetamido,39.9 ± 2.1,-24.9 ± 0.6
carboxy,48.9 ± 2.0,-20.6 ± 0.3
difluoromethyl,51.7 ± 2.1,-24.5 ± 0.6
methoxymethyl,54.5 ± 2.0,-24.1 ± 0.3
ethyl,54.7 ± 2.0,-22.9 ± 0.3